Calculated reaction path (gas phase, electronic energies; ±3 kJ/mol)

OC/N=C1/CC=CCC1 → C=O.N=C1CC=CCC1 (loss of formaldehyde)

Start (Å)
O 2.463 2.380 1.607
C 1.868 1.597 0.602
N 0.934 0.678 1.216
C 0.334 -0.190 0.507
C -0.629 -1.134 1.172
C -1.852 -1.377 0.333
C -1.995 -0.919 -0.913
C -0.922 -0.152 -1.631
C 0.448 -0.375 -0.982
H 1.986 2.163 2.412
H 1.345 2.250 -0.105
H 2.662 1.065 0.072
H -0.899 -0.729 2.146
H -0.119 -2.086 1.359
H -2.656 -1.940 0.789
H -2.920 -1.103 -1.443
H -0.884 -0.458 -2.676
H -1.164 0.914 -1.632
H 0.752 -1.409 -1.169
H 1.197 0.279 -1.420

Saddle point (Å), 179 kJ/mol above the start
O 2.383 2.256 1.742
C 2.082 1.795 0.512
N 1.021 0.807 0.981
C 0.366 -0.135 0.439
C -0.547 -1.005 1.245
C -1.819 -1.292 0.494
C -2.024 -0.936 -0.775
C -0.993 -0.241 -1.616
C 0.414 -0.405 -1.031
H 1.332 1.297 1.996
H 1.609 2.503 -0.188
H 2.871 1.235 -0.016
H -0.755 -0.526 2.201
H -0.026 -1.941 1.467
H -2.601 -1.800 1.043
H -2.980 -1.148 -1.234
H -1.009 -0.640 -2.629
H -1.237 0.822 -1.698
H 0.733 -1.441 -1.169
H 1.133 0.248 -1.520

Product (Å), +51 kJ/mol from the start
O 3.428 3.206 1.349
C 2.980 2.644 0.381
N 0.902 0.681 0.988
C 0.208 -0.268 0.497
C -0.721 -1.167 1.273
C -1.987 -1.458 0.514
C -2.182 -1.095 -0.755
C -1.147 -0.384 -1.577
C 0.251 -0.545 -0.975
H 0.747 0.756 1.994
H 2.117 3.038 -0.173
H 3.417 1.711 -0.001
H -0.951 -0.714 2.239
H -0.198 -2.106 1.487
H -2.769 -1.980 1.049
H -3.132 -1.316 -1.228
H -1.155 -0.768 -2.598
H -1.400 0.677 -1.647
H 0.575 -1.579 -1.123
H 0.971 0.117 -1.449

Changing bonds at start, saddle and product (Å; atoms numbered as listed): O1-H10 0.96, 1.45, 3.69; C2-N3 1.45, 1.52, 2.92; N3-H10 2.18, 1.17, 1.02


C/C=C(/C)NCC(C)=O → C=C[C@]1(C)NC[C@@H](C)O1

Start (Å)
C 0.770 -0.211 2.473
C 0.547 1.031 1.666
C -0.373 1.183 0.703
C -0.650 2.504 0.055
N -1.204 0.119 0.270
C -0.545 -1.030 -0.304
C -0.140 -0.860 -1.759
C 0.635 -1.995 -2.379
O -0.450 0.124 -2.393
H -0.116 -0.845 2.462
H 1.616 -0.804 2.117
H 0.984 0.051 3.509
H 1.149 1.897 1.906
H -1.691 2.791 0.223
H -0.017 3.283 0.472
H -0.496 2.445 -1.023
H -1.879 0.470 -0.396
H -1.198 -1.910 -0.261
H 0.343 -1.289 0.269
H 1.604 -1.620 -2.706
H 0.785 -2.819 -1.685
H 0.104 -2.352 -3.259

Saddle point (Å), 219 kJ/mol above the start
C 1.028 -0.012 1.708
C 0.551 1.187 1.196
C -0.612 1.170 0.423
C -1.178 2.426 -0.147
N -1.464 0.071 0.426
C -0.898 -1.192 -0.103
C 0.467 -0.840 -0.685
C 1.227 -1.931 -1.411
O 0.435 0.346 -1.218
H 0.317 -0.735 2.090
H 1.138 -0.737 0.394
H 2.014 -0.054 2.151
H 1.196 2.049 1.104
H -2.136 2.651 0.326
H -0.509 3.266 0.014
H -1.335 2.292 -1.217
H -2.307 0.301 -0.074
H -1.560 -1.545 -0.894
H -0.837 -1.963 0.667
H 2.229 -1.583 -1.645
H 1.294 -2.832 -0.802
H 0.720 -2.175 -2.345

Product (Å), +9 kJ/mol from the start
C 0.277 0.509 2.620
C 0.574 1.024 1.430
C -0.274 0.873 0.191
C -0.901 2.188 -0.210
N -1.261 -0.178 0.355
C -0.536 -1.416 0.039
C 0.734 -0.965 -0.726
C 0.906 -1.595 -2.086
O 0.568 0.441 -0.888
H -0.628 -0.066 2.756
H 1.618 -1.151 -0.109
H 0.927 0.658 3.471
H 1.478 1.606 1.285
H -1.599 2.515 0.557
H -0.129 2.946 -0.329
H -1.420 2.073 -1.160
H -1.973 -0.029 -0.348
H -1.161 -2.072 -0.563
H -0.266 -1.941 0.955
H 1.760 -1.160 -2.603
H 1.071 -2.668 -1.989
H 0.015 -1.430 -2.691

Changing bonds at start, saddle and product (Å; atoms numbered as listed): C1-H11 1.09, 1.50, 3.46; C3-O9 3.27, 2.11, 1.44; C7-H11 4.26, 1.27, 1.09